Ring opening, calculated reaction energy (electronic energies, gas phase; machine-learned potential)

(reaction energy; kcal/mol)
CCSC1=COC1Cl | CCS/C(C=O)=C\Cl | -25 ± 1
CC1(C=O)CC(CCl)=N1 | C=C(CCl)/N=C(/C)C=O | -3 ± 1
O=C=C1CNS1 | [O-]C#CC[NH+]=S | 26 ± 2
CC1(C=O)CC(CCl)=N1 | C=C(CCl)/N=C(\C)C=O | -5 ± 1